Lowest calculated barriers found (electronic energies, gas phase; closed-shell steps only)

O=C1C=CCC(O)=C(O)C1=O
→ O=C1C(=O)[C@]2(O)C=CC[C@]12O: Ea = 58 ± 1 kcal/mol; ΔE = 18 ± 1 kcal/mol
→ O=C1C=CCC(=O)C(O)=C1O: Ea = 68 ± 1 kcal/mol; ΔE = -8 ± 1 kcal/mol  ([1,5] hydrogen shift)
→ O=c1c(O)cccc(O)c1O: Ea = 74 ± 2 kcal/mol; ΔE = -23 ± 1 kcal/mol  ([1,5] hydrogen shift)

---

N[C@H]1O[C@H](O)CCC1=O
→ NC(O)C(=O)CCC=O: Ea = 46 ± 1 kcal/mol; ΔE = 2 ± 1 kcal/mol
→ N=CC(=O)CCC(O)O: Ea = 64 ± 1 kcal/mol; ΔE = 8 ± 1 kcal/mol
→ N/C=C(\O)CCC(=O)O: Ea = 66 ± 2 kcal/mol; ΔE = -10 ± 1 kcal/mol
→ N[C@H]1O[C@H]2CC[C@]1(O)O2: Ea = 67 ± 1 kcal/mol; ΔE = 3 ± 1 kcal/mol
→ N[C@H]1O[C@H](O)CC=C1O: Ea = 72 ± 1 kcal/mol; ΔE = 5 ± 1 kcal/mol  ([1,3] hydrogen shift)
→ NC1=C(O)CCC(O)O1: Ea = 77 ± 1 kcal/mol; ΔE = 6 ± 1 kcal/mol  ([1,3] hydrogen shift)
→ NC(O)C(=O)C/C=C\O: Ea = 78 ± 1 kcal/mol; ΔE = 11 ± 1 kcal/mol
→ CC[C@H]1OC(=O)[C@@H](N)O1: Ea = 85 ± 1 kcal/mol; ΔE = -8 ± 1 kcal/mol

---

CC1=CN=CC12C(=N)/C2=C/N
→ Cc1c[n-]cc1C(=C=N)C=[NH2+]: Ea = 7 ± 1 kcal/mol; ΔE = 2 ± 1 kcal/mol  (ring opening)